Computed activation energies (gas phase, no zero-point energy; closed-shell steps only; ±0.6 kcal/mol)

reactant: C[C@H]1C=C[C@@H](N)[C@H]1C=O
product: C/C=C/[C@H]1OC=C[C@@H]1N
barrier: 57.8 kcal/mol

reactant: C[C@H]1C=C[C@@H](N)[C@H]1C=O
product: C/C(=C\C=O)C/C=C/N
barrier: 64.9 kcal/mol

reactant: C[C@H]1C=C[C@@H](N)[C@H]1C=O
product: C[C@H]1C[C@H]2N[C@H]2[C@H]1C=O
barrier: 78.0 kcal/mol